Lowest calculated barriers found (gas phase, electronic energies; reactants and products apart; closed-shell steps only)

Start: C[C@@]12N[C@@H]1CO2.NC1=COCO1

| product | reaction energy (kJ/mol) | barrier (kJ/mol) | kind |
|---|---|---|---|
| C[C@@]12N[C@@H]1CO2.N=C1COCO1 | -60 ± 4 | 131 ± 4 |  |

Start: CCC[SiH2]COC

| product | reaction energy (kJ/mol) | barrier (kJ/mol) | kind |
|---|---|---|---|
| CCC[SiH](C)OC | -199 ± 2 | 263 ± 2 |  |
| CCCC[SiH2]OC | -151 ± 2 | 288 ± 2 |  |
| C=CC.COC[SiH3] | 127 ± 2 | 324 ± 2 | loss of propene |

Start: C/N=C/C1=C(C)C1

| product | reaction energy (kJ/mol) | barrier (kJ/mol) | kind |
|---|---|---|---|
| C=C1C/C1=C/NC | 1 ± 2 | 162 ± 2 | [1,5] hydrogen shift |
| CN/C=C1C=C\1C | 56 ± 2 | 251 ± 2 | [1,5] hydrogen shift |
| C=N/C=C1\CC1C | -40 ± 2 | 332 ± 2 | [1,5] hydrogen shift |
| C=C=C(C)/C=N/C | -80 ± 2 | 341 ± 2 |  |

Start: CCO[C@@]1(OC)C[C@H]1C

| product | reaction energy (kJ/mol) | barrier (kJ/mol) | kind |
|---|---|---|---|
| CCOC(OC)=C(C)C | -37 ± 2 | 296 ± 2 |  |

Start: CC1NC(=O)O1.NC(=S)C(=O)F

| product | reaction energy (kJ/mol) | barrier (kJ/mol) | kind |
|---|---|---|---|
| C[C@@H]1N[C@@](O)(SC(=N)C(=O)F)O1 | 70 ± 4 | 102 ± 4 | addition |
| C[C@@H]1OC(=O)N1[C@](N)(S)C(=O)F | -11 ± 4 | 142 ± 4 | addition |
| C[C@@H]1OC(=O)N1[C@@](O)(F)C(N)=S | -50 ± 4 | 147 ± 4 | addition |

Start: CC(=S)PC(C)C=S

| product | reaction energy (kJ/mol) | barrier (kJ/mol) | kind |
|---|---|---|---|
| C/C=C/SSC(C)=P | 0 ± 2 | 50 ± 3 | [3,3] sigmatropic shift |
| C=C1P[C@@H](C)[C@H](S)S1 | -54 ± 2 | 106 ± 2 |  |
| C/C(S)=P\C(C)C=S | 11 ± 2 | 157 ± 2 | [1,3] hydrogen shift |
| CC(=S)P1[C@H](C)[C@@H]1S | 4 ± 2 | 165 ± 2 |  |
| C=CC=S.CC(=P)S | 110 ± 2 | 186 ± 2 |  |
| CC(=S)P/C(C)=C\S | 2 ± 2 | 253 ± 2 | [1,3] hydrogen shift |